Computed activation energies (electronic energies, gas phase; relative to separate molecules; closed-shell steps only)

**C[C@@]1(N)[C@@H]2CN1O2**

| product | barrier (eV) | kind |
|---|---|---|
| C=NC(C)(N)C=O | 0.87 ± 0.09 |  |

**CC(N)(N)CO.[NH2+]=C1[BH-]=CCC1**

| product | barrier (eV) | kind |
|---|---|---|
| CC(N)(CO)N[BH-]1CCCC1=[NH2+] | 1.80 ± 0.04 | addition |
| CC(N)(N)CC1CCC(=[NH2+])[BH-]1O | 2.84 ± 0.05 |  |

**C=NOC(C)N.N=C=C1NC1=O**

| product | barrier (eV) | kind |
|---|---|---|
| C=[N+](OC(C)N)C(=N)C1=C([O-])N1 | 0.81 ± 0.04 | addition |

**S=C1CSC(=S)C1**

| product | barrier (eV) | kind |
|---|---|---|
| S=C1C=C(S)SC1 | 2.33 ± 0.02 | [1,3] hydrogen shift |
| S=C1C=C(S)CS1 | 2.37 ± 0.02 | [1,3] hydrogen shift |
| S=C1CC(S)=CS1 | 2.56 ± 0.02 | [1,3] hydrogen shift |
| S=C=CC(=S)CS | 2.56 ± 0.02 |  |

**CC(=O)SO.CC1=NC1(C)C**

| product | barrier (eV) | kind |
|---|---|---|
| CC(=O)SOC1(C)NC1(C)C | 1.16 ± 0.03 | addition |

**C#CC1CCC/C1=C\F**

| product | barrier (eV) | kind |
|---|---|---|
| FC1C=CC2=C1CCC2 | 2.89 ± 0.03 |  |
| C#C[C@@]12CCC[C@@H]1[C@H]2F | 2.91 ± 0.09 |  |

**CN[Si@@H]1C[C@H]1C**

| product | barrier (eV) | kind |
|---|---|---|
| C=C[SiH](C)NC | 2.65 ± 0.09 |  |
| C/C=[Si](\C)NC | 2.72 ± 0.09 |  |
| CCC/[SiH]=N/C | 2.85 ± 0.02 |  |

**CC[C@@H](Cl)S[C@@H](C)O**

| product | barrier (eV) | kind |
|---|---|---|
| CC=O.CCC(S)Cl | 2.12 ± 0.02 | loss of acetaldehyde |